Computed reactions, easiest found (electronic energies, gas phase; reactants and products apart; closed-shell steps only; machine-learned potential)

C=C1NC=C(N)[SiH2]1

| product | barrier (kcal/mol) | reaction energy (kcal/mol) | kind |
|---|---|---|---|
| C=C1[NH+]=CC(N)[SiH-]1 | 61.8 ± 0.5 | 38.4 ± 0.5 | [1,2] hydrogen shift |
| C=C1[N-]CC(=[NH2+])[SiH2]1 | 67.7 ± 0.5 | 47.9 ± 2.1 | [1,2] hydrogen shift |
| C=C1NCC(=N)[SiH2]1 | 73.6 ± 0.5 | 5.1 ± 0.5 | [1,3] hydrogen shift |
| Cc1[nH]cc(N)[siH]1 | 75.5 ± 0.6 | 6.9 ± 0.5 | [1,3] hydrogen shift |
| C[C@]12N[C@H]1C(=N)[SiH2]2 | 90.4 ± 0.5 | 25.0 ± 0.5 |  |
| C=C/[SiH]=C(/N)C=N | 96.3 ± 0.5 | 25.5 ± 0.5 |  |
| C=C1N=CC(N)[SiH2]1 | 99.7 ± 0.6 | 2.8 ± 0.5 | [1,3] hydrogen shift |

* * *

C=C(F)C(F)CCC

| product | barrier (kcal/mol) | reaction energy (kcal/mol) | kind |
|---|---|---|---|
| C/C(F)=C/F.C=CC | 63.7 ± 0.6 | 27.8 ± 0.6 | loss of propene |
| C=C(F)/C=C/CC.F | 65.1 ± 0.6 | 8.8 ± 0.6 | loss of hydrogen fluoride |
| C=C(F)/C=C\CC.F | 66.5 ± 0.6 | 11.5 ± 0.6 | loss of hydrogen fluoride |
| C#CC(F)CCC.F | 78.0 ± 0.6 | 28.7 ± 0.6 | loss of hydrogen fluoride |
| C=C=C(F)CCC.F | 82.3 ± 0.6 | 28.1 ± 0.6 | loss of hydrogen fluoride |
| C[C@@H]1C[C@H](F)[C@H](F)C1 | 109.8 ± 0.7 | -15.1 ± 0.6 |  |

* * *

C/C=C/C(=O)P.FC1CON2C=CN12

| product | barrier (kcal/mol) | reaction energy (kcal/mol) | kind |
|---|---|---|---|
| C=C[C@H](C(=O)P)[C@@H]1CN2OC[C@H](F)N12 | 38.3 ± 1.0 | -26.9 ± 1.0 | addition |

* * *

BC#CC#CC.CN1C=C1CF

| product | barrier (kcal/mol) | reaction energy (kcal/mol) | kind |
|---|---|---|---|
| [BH2-]=C=C=C=C(C)[N+]1(C)C=C1CF | 10.9 ± 0.8 | 2.5 ± 0.9 | addition |
| BC#CC(=C=C)[C@H]1[C@H](CF)N1C | 20.2 ± 0.8 | -59.5 ± 0.8 | addition |

* * *

C=C=C(C)/C=C/CS

| product | barrier (kcal/mol) | reaction energy (kcal/mol) | kind |
|---|---|---|---|
| C=C/C(C)=C\C1CS1 | 45.0 ± 0.6 | -14.2 ± 0.6 |  |
| C#C/C(C)=C\CCS | 51.4 ± 0.6 | 2.3 ± 0.6 | [1,5] hydrogen shift |
| C=C/C=C(/C)C(=C)S | 60.6 ± 2.1 | -12.7 ± 0.6 | [1,5] shift of a group |
| CC1=CCC(CS)=C1 | 107.0 ± 0.6 | -31.2 ± 0.6 |  |

* * *

CC1(C=S)C(O)=C1F

| product | barrier (kcal/mol) | reaction energy (kcal/mol) | kind |
|---|---|---|---|
| CC1=C(F)C(=O)C1S | 12.7 ± 0.6 | -49.2 ± 0.6 |  |
| C/C(=C\[S-])C(F)=C=[OH+] | 13.7 ± 0.6 | -4.5 ± 0.6 | ring opening |

* * *

C=C1CC(C)(/N=N\CS)C1

| product | barrier (kcal/mol) | reaction energy (kcal/mol) | kind |
|---|---|---|---|
| C=C1CC(C)(/N=[NH+]\C[S-])C1 | 27.1 ± 0.7 | 16.7 ± 0.7 | [1,3] hydrogen shift |

* * *

ClC#CON1CC=CC1

| product | barrier (kcal/mol) | reaction energy (kcal/mol) | kind |
|---|---|---|---|
| C1=CCN=C1.O=C=CCl | 10.5 ± 0.6 | -61.1 ± 0.6 |  |

* * *

O=C(O)[B-]1([O+]2CN3CC32F)CC1

| product | barrier (kcal/mol) | reaction energy (kcal/mol) | kind |
|---|---|---|---|
| C=NC/C(F)=[O+]\[B-]1(C(=O)O)CC1 | 21.2 ± 0.8 | -45.2 ± 0.9 |  |
| C=[O+][B-]1(C(=O)O)CC1.FC1=NC1 | 33.9 ± 0.9 | 11.9 ± 0.8 | retro-[2+2] cycloaddition |

* * *

COBC(C)C

| product | barrier (kcal/mol) | reaction energy (kcal/mol) | kind |
|---|---|---|---|
| BOC.C=CC | 47.2 ± 0.4 | 31.9 ± 0.4 | loss of propene |
| C=[O+][BH2-]C(C)C | 62.8 ± 0.4 | 48.7 ± 0.4 | [1,3] hydrogen shift |
| CCB(C)OC | 63.4 ± 0.4 | -11.0 ± 0.4 |  |
| B1CO1.CCC | 70.3 ± 0.4 | 37.8 ± 0.4 |  |
| C.CC(C)B=O | 79.7 ± 0.4 | -15.3 ± 0.4 | loss of methane |

* * *

C/C(NN)=C1/CCC(=O)C1

| product | barrier (kcal/mol) | reaction energy (kcal/mol) | kind |
|---|---|---|---|
| C=C/C(CC=O)=C(/C)NN | 81.8 ± 0.7 | 20.9 ± 0.7 |  |

* * *

BrCC[C@@H]1[C@@H]2C[C@H]12

| product | barrier (kcal/mol) | reaction energy (kcal/mol) | kind |
|---|---|---|---|
| Br.C=C[C@@H]1[C@@H]2C[C@H]12 | 57.5 ± 0.5 | 20.9 ± 0.5 | loss of hydrogen bromide |
| BrC1C=CC1.C=C | 60.2 ± 2.1 | 9.7 ± 0.5 | loss of ethylene |